Calculated reactions, lowest barriers found (gas phase, no zero-point energy)

Start: CN/C=C1/O[SiH2]1

| product | reaction energy (kcal/mol) | barrier (kcal/mol) | kind |
|---|---|---|---|
| C/[NH+]=C/C([O-])=[SiH2] | 30.1 ± 2.0 | 38.3 ± 2.0 | ring opening |
| C/N=C/C1O[SiH2]1 | -8.7 ± 0.4 | 53.8 ± 0.4 | [1,3] hydrogen shift |
| CC1(C=N)O[SiH2]1 | -17.6 ± 0.4 | 68.5 ± 2.0 | [1,3] shift of a group |